Calculated reactions and barriers (electronic energies, gas phase; reactants and products apart; closed-shell steps only; from a machine-learned potential)

reactant: NCOC([CH2:1][c:3]1scc[cH:4]1)=[S:2]
product: NCOC1=[CH:1][C@H:3]2SC=C[C@H:4]2[S:2]1
bonds: broken C1–H5; formed S2–C4, C3–H5
reaction energy: 71 ± 3 kJ/mol
barrier: 275 ± 3 kJ/mol

reactant: NCOC(=S)C[c:1]1[cH:2]cc[s:3]1
product: NCOC(=S)C[CH:1]=[C:2]=CC=[S:3]
bonds: broken C1–S3, C2–H4; formed C1–H4
reaction energy: 207 ± 3 kJ/mol
barrier: 457 ± 3 kJ/mol

reactant: FC1(F)C(Br)[CH2:1]1.N/[C:2](O)=C\N=[O:3]
product: N[C@@:2](O)(/C=N\[OH:3])[C@H:1]1[C@H](Br)C1(F)F
bonds: broken C1–H4; formed C1–C2, H4–O3
reaction energy: -92 ± 4 kJ/mol
barrier: 175 ± 4 kJ/mol

reactant: CC(C)(O)/[N:1]=[CH:2]/[N:3]=[NH:4]
product: CC(C)(O)[NH:1][CH:2].[N:3]#[N:4]
bonds: broken C2–N3, N4–H5; formed N1–H5
reaction energy: -76 ± 2 kJ/mol
barrier: 110 ± 2 kJ/mol

reactant: C[C:1](C)([OH:2])/[N:3]=C/N=N
product: C[C:1](C)=[O:2].N=NC=[NH:3]
bonds: broken C1–N3, O2–H4; formed N3–H4
reaction energy: 43 ± 2 kJ/mol
barrier: 222 ± 2 kJ/mol

reactant: C[C:1](/N=C/N=N)([CH3:2])[OH:3]
product: C[C:1](/N=C/N=N)=[CH2:2].[OH2:3]
bonds: broken C1–O3, C2–H4; formed O3–H4
reaction energy: 72 ± 2 kJ/mol
barrier: 285 ± 2 kJ/mol

reactant: Cc1ccc(COC(=S)[CH2:1][CH:2](F)[F:3])cc1
product: Cc1ccc(COC(=S)/[CH:1]=[CH:2]/F)cc1.[FH:3]
bonds: broken C1–H4, C2–F3; formed F3–H4
reaction energy: 79 ± 4 kJ/mol
barrier: 307 ± 4 kJ/mol

reactant: CS(=O)C[OH:1].[CH2:2]=[PH:3]
product: CS(=O)C[O:1][PH:3][CH3:2]
bonds: broken O1–H4; formed O1–P3, H4–C2
reaction energy: -136 ± 2 kJ/mol
barrier: 132 ± 2 kJ/mol

reactant: OCS([CH3:1])=[O:2].[CH2:3]=[PH:4]
product: OC[S+]([CH2-:1])[O:2][PH:4][CH3:3]
bonds: broken C1–H5; formed O2–P4, H5–C3
reaction energy: -40 ± 2 kJ/mol
barrier: 151 ± 2 kJ/mol

reactant: CS([CH2:1]O)=[O:2].[CH2:3]=[PH:4]
product: C[S+]([CH-:1]O)[O:2][PH:4][CH3:3]
bonds: broken C1–H5; formed O2–P4, H5–C3
reaction energy: -36 ± 2 kJ/mol
barrier: 152 ± 2 kJ/mol

reactant: COCC(=[S:1])[O:2][CH2:3]c1ccnc[cH:4]1
product: COCC([S:1][CH:4]1C=NC=CC1=[CH2:3])=[O:2]
bonds: broken O2–C3; formed S1–C4
reaction energy: 62 ± 4 kJ/mol
barrier: 176 ± 4 kJ/mol

reactant: COC[C:1](=S)[O:2][CH2:3]c1ccncc1
product: COC[CH:1]=S.c1cc([CH:3]=[O:2])ccn1
bonds: broken C1–O2, C3–H4; formed C1–H4
reaction energy: 84 ± 4 kJ/mol
barrier: 267 ± 4 kJ/mol